Computed activation energies (gas phase, electronic energies; relative to separate molecules; closed-shell steps only)

reactant: C=N[C@H:3]1[CH2:2][C@@:1]2(F)[BH2-][NH2+][N:4]21
product: C=N/[CH:3]=[N:4]\[NH2+][BH2-][C:1](F)=[CH2:2]
bonds: broken C1-N4, C2-C3
barrier: 1.71 ± 0.03 eV

reactant: F[C@]12[BH2-][NH2+:4][N:3]1[C@@H:1](N=[CH2:2])C2
product: FC1(C/[CH:1]=N/[CH3:2])[BH2-][NH+:4]=[N:3]1
bonds: broken C1-N3, N4-H5; formed C2-H5
barrier: 2.12 ± 0.03 eV

reactant: C=N[C@H:3]1[CH2:2][C@@:1]2(F)[BH2-][NH2+][N:4]21
product: C=N[CH:3]=[CH2:2].F[C:1]1=[N:4][NH2+][BH2-]1
bonds: broken C1-C2, C3-N4
barrier: 2.77 ± 0.03 eV

reactant: CC/[CH:1]=C/[S:2][CH2:3][OH:4]
product: CC[CH2:1]C=[S:2].[CH2:3]=[O:4]
bonds: broken S2-C3, O4-H5; formed C1-H5
barrier: 1.64 ± 0.02 eV

reactant: CC/C=C/[S:1][CH2:2][OH:3]
product: CC/C=C/[SH:1].[CH2:2]=[O:3]
bonds: broken S1-C2, O3-H4; formed S1-H4
barrier: 2.29 ± 0.02 eV

reactant: CC/[CH:1]=[CH:2]/SC[OH:3]
product: CC[CH:1]1[CH2:2]SC[O:3]1
bonds: broken O3-H4; formed C1-O3, C2-H4
barrier: 2.76 ± 0.02 eV

reactant: F/C(=C/OP)[OH:1].FC(CS)[N:2]=S
product: FC(/C=[O+]/P)=[O:1].FC(CS)[NH:2][S-]
bonds: broken O1-H3; formed H3-N2
barrier: 0.18 ± 0.10 eV

reactant: F[CH:3](CS)N=[S:4].O/[C:1](F)=[CH:2]\OP
product: O[C:1](F)([CH2:2]OP)[S:4]/N=[C:3](/F)CS
bonds: broken C3-H5; formed C1-S4, C2-H5
barrier: 0.99 ± 0.09 eV

reactant: C[C@@H](CO)[C@@H:1](C)[NH:2][OH:3]
product: CC(CO)[C:1](C)=[NH:2].[OH2:3]
bonds: broken C1-H4, N2-O3; formed O3-H4
barrier: 2.72 ± 0.02 eV

reactant: C[C@@H](CO)[C@@H:1](C)[NH:2][OH:3]
product: CC(CO)[CH2:1]C.[NH:2]=[O:3]
bonds: broken C1-N2, O3-H4; formed C1-H4
barrier: 4.80 ± 0.03 eV

reactant: C[C@@H](CO)[C@@H](C)[NH:1][OH:2]
product: C[C@@H](CO)[C@@H](C)[NH2+:1][O-:2]
bonds: broken O2-H3; formed N1-H3
barrier: 4.81 ± 0.02 eV

reactant: N=CC(/C=[CH:2]/N)=N/[CH3:1]
product: N=C/C(=C/[CH2:2]N)N=[CH2:1]
bonds: broken C1-H3; formed C2-H3
barrier: 1.71 ± 0.02 eV

reactant: C/N=[C:1](\C=[CH:4]\N)[CH:2]=[NH:3]
product: CN=[C:1]=C[CH2:4]N.[CH:2]#[N:3]
bonds: broken C1-C2, N3-H5; formed C4-H5
barrier: 2.67 ± 0.02 eV

reactant: N/[CH:4]=[CH:3]/C(C=[NH:2])=N\[CH3:1]
product: N[CH:4]1[NH:2]C=C(N=[CH2:1])[CH2:3]1
bonds: broken C1-H5; formed N2-C4, C3-H5
barrier: 2.68 ± 0.03 eV

reactant: C/[N:1]=[C:2](C=[NH:3])\C=C\N
product: C[NH:1][C:2]1(/C=C/N)C=[N:3]1
bonds: broken N3-H4; formed N1-H4, C2-N3
barrier: 3.95 ± 0.03 eV

reactant: CSC[CH:1]1C(C)=C[CH2:2]1
product: CSC/[CH:1]=C(\C)C=[CH2:2]
bonds: broken C1-C2
barrier: 1.54 ± 0.02 eV

reactant: C[C:3]1=[CH:2]CC1CS[CH3:1]
product: C[C@@:3]12[C@@H](CS[CH2:1]1)C[CH2:2]2
bonds: broken C1-H4; formed C1-C3, C2-H4
barrier: 3.83 ± 0.02 eV

reactant: C[C:3]1=[CH:2]CC1CS[CH3:1]
product: C[C@@H:3]1[C@H]2CS[CH2:1][C@@H:2]1C2
bonds: broken C1-H4; formed C1-C2, C3-H4
barrier: 4.15 ± 0.03 eV